Computed reactions and their energies (electronic energies, gas phase; products apart; closed-shell steps only; ±0.6 kcal/mol)

product, reaction energy (kcal/mol)

# CON([SiH2]N)C(C)C=O
CON1[C@@H](C)CO[Si@@H]1N	-40.0
CO[Si@@H](N)N[C@H](C)C=O	-79.1
CO[Si@@H](N)N[C@@H](C)C=O	-79.6
C/C=N/[SiH2]N.COC=O	-33.6
C/C(C=O)=N/[SiH2]N.CO	-20.5
CON1[SiH2]N[C@@H](O)[C@@H]1C	-1.8
CC(C=O)/N=[SiH]\N.CO	-6.5
CON([SiH2]N)/C(C)=C/O	6.1